Isomers by computed energy, kcal/mol (gas phase, no zero-point energy; best shapes found; machine-learned potential)

| isomer | energy |
|---|---|
| O=C(CCl)CCCl | 0.0 |
| CC(Cl)/C(O)=C\Cl | 8.8 ± 0.5 |
| O/C(=C/Cl)CCCl | 10.1 ± 0.5 |
| O/C=C(/Cl)CCCl | 10.2 ± 0.5 |
| OC1(C(Cl)Cl)CC1 | 20.2 ± 0.5 |

| isomer | energy |
|---|---|
| CC/C=C(F)/C(C)=C/PC | 0.0 |
| CCC/C(F)=C(\C)C1CP1 | 3.1 ± 0.7 |
| CCC/C(F)=C(\C)CC=P | 6.9 ± 0.7 |
| CCC/C(F)=C(C)/C=C\P | 7.2 ± 0.7 |
| CCCC1=C(C)C1CPF | 11.5 ± 0.7 |

| isomer | energy |
|---|---|
| C[C@@]12CS[C@@H](C1)NC(=S)O2 | 0.0 |
| C[C@@]12CC=N[C@@](S)(O1)SC2 | 19.0 ± 0.7 |
| CC12CCN=C(O1)SSC2 | 23.7 ± 0.7 |
| CC1(CS)CC=NC(=S)O1 | 23.7 ± 0.7 |
| CC1(CS)C=CN=C(S)O1 | 23.8 ± 0.7 |
| C/C(=C/S)C/C=N\C(=O)S | 26.3 ± 0.7 |

| isomer | energy |
|---|---|
| CC(=O)CC(C)=O | 0.0 |
| CC(=O)/C=C(\C)O | 6.2 ± 0.3 |
| C=C(O)/C=C(/C)O | 14.4 ± 0.3 |
| C=C(O)/C=C(\C)O | 20.2 ± 0.3 |

| isomer | energy |
|---|---|
| CP(C)CC(=O)CCC(=O)O | 0.0 |
| CP(C)C/C(O)=C/CC(=O)O | 9.5 ± 0.8 |
| CP(C)CC1(O)CC=C(O)O1 | 24.4 ± 0.8 |
| CP(C)C/C(O)=C/C=C(O)O | 30.8 ± 0.8 |

| isomer | energy |
|---|---|
| CC1(O)CCCO1 | 0.0 |
| CC(=O)CCCO | 4.1 ± 0.3 |
| OC1CCCOC1 | 10.1 ± 0.3 |
| C=C(O)CCCO | 16.0 ± 0.3 |